Computed activation energies (gas phase, electronic energies; closed-shell steps only; machine-learned potential)

FC(F)(F)O[CH2:3][S:2][CH2:1]C1CCC1>>C1CC([CH3:1])C1.FC(F)(F)O[CH:3]=[S:2]
broken C1–S2, C3–H4; formed C1–H4
barrier 3.34 ± 0.09 eV

FC(F)(F)[O:4][CH2:3][S:2][CH2:1]C1CCC1>>FC(F)(F)[O:4][CH2:1]C1CCC1.[S:2]=[CH2:3]
broken C1–S2, C3–O4; formed C1–O4
barrier 3.40 ± 0.04 eV